Calculated relative energies of isomers, kcal/mol (gas phase, no zero-point energy; best shapes found; from a machine-learned potential)

| isomer | energy |
|---|---|
| N=C=CC1(C(F)=S)CCOC1 | 0 |
| NC1=C=C2COCCC2(F)S1 | 12 ± 1 |
| NC#CC1(C(F)=S)CCOC1 | 12 ± 1 |
| C=CC(C#CN)(CO)C(F)=S | 23 ± 1 |
| N=C=C1[C@@]2(CCOC2)[C@@]1(F)S | 25 ± 1 |

| isomer | energy |
|---|---|
| C=C(CCBr)C(C)=O | 0 |
| CC(=O)[C@@]1(C)C[C@@H]1Br | 8 ± 1 |
| CC(=O)[C@@]1(C)C[C@H]1Br | 10 ± 1 |
| C=C(O)C(=C)CCBr | 13 ± 1 |
| CC1(O)C/C1=C/CBr | 35 ± 1 |

| isomer | energy |
|---|---|
| C[SiH2][C@@]1([SiH3])BO[C@H](C)C1 | 0 |
| C[SiH2]C1([SiH3])[BH2-][O+]=C(C)C1 | 33 ± 1 |
| C=C1CC([SiH3])([SiH2]C)[BH2-][OH+]1 | 55 ± 1 |

| isomer | energy |
|---|---|
| CCC(N)(C=N)CF | 0 |
| C/C=C(/CF)C(N)N | 4 ± 1 |
| CC[C@@]1(CF)N[C@@H]1N | 14 ± 1 |

| isomer | energy |
|---|---|
| CCC(N)C#N | 0 |
| C[C@@H]1C(=N)[C@H]1N | 39 ± 1 |
| C/C=C(/[NH-])C=[NH2+] | 46 ± 2 |

| isomer | energy |
|---|---|
| C[C@H]1[C@H](N)NC[C@@]1(C)S | 0 |
| CN[C@@H](N)[C@H](C)C(C)=S | 14 ± 1 |
| CNC(N)/C(C)=C(\C)S | 18 ± 1 |